Calculated relative energies of isomers, kJ/mol (electronic energies, gas phase; best shapes found; ±3 kJ/mol)

C=CC(=C)C(=O)NC(=C)C < C=CC(=C)C(=O)N=C(C)C < C=CC1=C([O-])[NH+]=C(C)CC1 < C=CC(=C)C1NC(=C)CO1
0, 8, 39, 87

---

CC[C@@H]1[C@@H](P)CO[C@@]1(N)O < CC[C@@]1(N)OC[C@H](P)[C@@H]1O < C=C(P)[C@H](O)[C@](N)(O)CC < CCC(=N)[C@@H](O)[C@@H](P)CO < CC[C@@H](N)OC[C@H](P)C=O
0, 22, 63, 65, 76

---

CCC(C)N/C=N/CN < CCC(C)/N=C/NCN < CCCCN/C=N/CN
0, 4, 13

---

C=CC=C=C(C)C(C)=O < C=CC#C[C@@]1(C)O[C@@H]1C < C=C=C=C=C(C)C(C)O < CC1=C=C=CCOC1C
0, 124, 147, 197